[1,2] hydrogen shift, calculated (gas phase, electronic energies; closed-shell steps only; machine-learned potential)

reaction energy, barrier in kcal/mol
NC1=C(O)CC(Br)=C1BO | [NH2+]=C1C(BO)=C(Br)CC1[O-] | 25.4 ± 0.7 | 57.3 ± 0.7
C[SiH2]/C(C)=C\CN=S | C[SiH2]/C(C)=C\C=[NH+]/[S-] | -18.8 ± 2.1 | 41.5 ± 2.1
F[C@H]1C[C@@H](Br)SCN1 | F[C@H]1C[C@@H](Br)S[CH-][NH2+]1 | 51.6 ± 0.6 | 81.7 ± 0.6
CSC1=NCCC1=S | CSC1=C([S-])CC=[NH+]1 | 19.4 ± 0.6 | 67.5 ± 0.6
NSC1=CNCC1 | NSC1[C]NCC1 | 29.5 ± 0.5 | 67.5 ± 0.5
FC/C(=N/S)C1=CC1 | FC/C(=[NH+]/[S-])C1=CC1 | 2.9 ± 0.6 | 49.0 ± 0.7